Isomers by computed energy, kcal/mol (gas phase, electronic energies; best shapes found; ±0.4 kcal/mol)

OCNPCS < ONCPCS < ONC[PH2]1CS1
0.0, 42.1, 65.7